[1,3] shift of a group: 6 computed examples (gas phase, no zero-point energy; closed-shell steps only; machine-learned potential)

(barrier; eV)
CSC(F)(Cl)C(O)=C=N>>CS/C(Cl)=C(/O)C(=N)F  1.88 ± 0.03
CC(N)C(S)=C=S>>CC(=S)/C(S)=C/N  2.60 ± 0.02
N=C1CCBS1>>S=C1CCBN1  1.97 ± 0.02
C=C1OC=NN1C>>CN1N=CCC1=O  4.32 ± 0.02
CC1CSC=C1F>>C[C@@H]1C[C@@]1(F)C=S  2.75 ± 0.09
CC1OC(=O)C2=C1S2>>C[C@@H]1O[C@]12SC2=C=O  1.89 ± 0.02